Calculated barriers (gas phase, electronic energies; from a machine-learned potential)

reactant: C#CCC/C(C(C)=[CH2:2])=[CH:1]/C
product: C#CCCC1=C(C)[CH2:2][CH:1]1C
bonds: formed C1–C2
barrier: 195 ± 2 kJ/mol

reactant: C#CCC/[C:1](C(=C)C)=[CH:2]/[CH3:3]
product: C#CCC[C:1]1(C(=C)C)[CH2:2][CH2:3]1
bonds: broken C3–H4; formed C1–C3, C2–H4
barrier: 308 ± 2 kJ/mol


reactant: O=[C:2](CCC[NH2:1])[F:3]
product: O=[C:2]1CCC[NH:1]1.[FH:3]
bonds: broken N1–H4, C2–F3; formed N1–C2, F3–H4
barrier: 96 ± 2 kJ/mol

reactant: F[C:2](CCC[NH2:1])=[O:3]
product: F[C:2]1([OH:3])CCC[NH:1]1
bonds: broken N1–H4; formed N1–C2, O3–H4
barrier: 160 ± 2 kJ/mol

reactant: NCC[CH2:1][C:2](=O)[F:3]
product: NCC[CH:1]=[C:2]=O.[FH:3]
bonds: broken C1–H4, C2–F3; formed F3–H4
barrier: 244 ± 2 kJ/mol

reactant: O=[C:3](CC[CH2:2][NH2:1])[F:4]
product: O=[CH:3]CC[CH:2]=[NH:1].[FH:4]
bonds: broken N1–H5, C2–H6, C3–F4; formed C3–H6, F4–H5
barrier: 249 ± 2 kJ/mol

reactant: NCC[CH2:1]C(F)=[O:2]
product: NCC/[CH:1]=C(\F)[OH:2]
bonds: broken C1–H3; formed O2–H3
barrier: 334 ± 2 kJ/mol

reactant: N[CH2:1]CC[C:2](F)=[O:3]
product: N[C@H:1]1CC[C@:2]1(F)[OH:3]
bonds: broken C1–H4; formed C1–C2, O3–H4
barrier: 380 ± 2 kJ/mol


reactant: CCSCC(N=[CH2:1])=[CH2:2]
product: CCSCC1=N[CH2:1][CH2:2]1
bonds: formed C1–C2
barrier: 169 ± 2 kJ/mol

reactant: C=NC(=[CH2:1])[CH2:2][S:3][CH2:4]C
product: C=NC([CH3:1])=[CH2:2].C[CH:4]=[S:3]
bonds: broken C2–S3, C4–H5; formed C1–H5
barrier: 178 ± 2 kJ/mol

reactant: C=C(C[S:3][CH2:4]C)[N:2]=[CH2:1]
product: C=C1C[S+:3]([CH-:4]C)[N:2]1[CH3:1]
bonds: broken C4–H5; formed C1–H5, N2–S3
barrier: 237 ± 2 kJ/mol

reactant: C=N[C:1](CSC[CH3:3])=[CH2:2]
product: C=N[C:1]1([CH3:2])CSC[CH2:3]1
bonds: broken C3–H4; formed C1–C3, C2–H4
barrier: 257 ± 9 kJ/mol

reactant: C=C([N:2]=[CH2:1])[CH2:3][S:4]CC
product: C=C1[NH:2][CH2:1][S+:4](CC)[CH-:3]1
bonds: broken C3–H5; formed C1–S4, N2–H5
barrier: 274 ± 2 kJ/mol